Calculated reactions, lowest barriers found (electronic energies, gas phase; reactants and products apart; closed-shell steps only)

# NOC1CCS1.OB1CCO1

| product | reaction energy (kcal/mol) | barrier (kcal/mol) | kind |
|---|---|---|---|
| NOC(S)CCCCOB=O | -19.4 ± 0.8 | 73.5 ± 2.1 |  |

# CCON(C)C(C)(S)S

| product | reaction energy (kcal/mol) | barrier (kcal/mol) | kind |
|---|---|---|---|
| CCON(C)C(C)=S.S | 3.1 ± 0.7 | 34.6 ± 0.6 | loss of hydrogen sulfide |
| C=NC(C)(S)S.CCO | -15.0 ± 0.6 | 61.6 ± 0.6 | loss of ethanol |

# CC[C@@H](C)N(O)[C@]1(N)CCN1

| product | reaction energy (kcal/mol) | barrier (kcal/mol) | kind |
|---|---|---|---|
| C=C.CCC(C)N(O)C(=N)N | 0.9 ± 0.8 | 65.1 ± 0.8 | retro-[2+2] cycloaddition |

# O=C1CP[Si]12CN2

| product | reaction energy (kcal/mol) | barrier (kcal/mol) | kind |
|---|---|---|---|
| C=[NH+][Si]1=C([O-])CP1 | 5.4 ± 0.5 | 23.9 ± 0.5 | ring opening |
| O[C@@]12CP1[Si@@]21CN1 | 15.3 ± 0.5 | 59.7 ± 0.5 |  |
| OC1=CP[Si]12CN2 | 2.9 ± 0.5 | 68.6 ± 0.5 | [1,3] hydrogen shift |

# CC1=CC(=O)C(F)S1

| product | reaction energy (kcal/mol) | barrier (kcal/mol) | kind |
|---|---|---|---|
| CC(=S)/C=C1/OC1F | 44.2 ± 0.6 | 55.8 ± 0.6 | [1,5] shift of a group |
| CC1=[S+]C(F)=C([O-])C1 | 38.8 ± 0.6 | 65.3 ± 0.6 | hydrogen shift |
| Cc1cc(O)c(F)s1 | 3.7 ± 0.6 | 73.7 ± 0.6 | [1,3] hydrogen shift |
| CC1=C=C(O)C(F)S1 | 57.4 ± 0.6 | 78.4 ± 0.6 | [1,3] hydrogen shift |
| C=C1C=C(O)C(F)S1 | 10.3 ± 0.6 | 93.9 ± 0.6 | [1,5] hydrogen shift |

# C[SiH2]CCOC(O)=C=O

| product | reaction energy (kcal/mol) | barrier (kcal/mol) | kind |
|---|---|---|---|
| C[SiH]1CC[O+]1/C(O)=C/[O-] | 16.2 ± 0.7 | 27.4 ± 0.7 |  |
| C[SiH2]C1(O)CCOC1=O | -51.6 ± 0.6 | 38.1 ± 0.7 |  |
| C[SiH2][C@@H]1CO[C@]1(O)C=O | -19.6 ± 0.6 | 42.7 ± 2.1 |  |

# CC1(NN)CN1.FC1=NCNO1

| product | reaction energy (kcal/mol) | barrier (kcal/mol) | kind |
|---|---|---|---|
| CC1(NNC2=NCNO2)CN1.F | -16.2 ± 0.8 | 29.2 ± 0.9 |  |

# CCC(Cl)CC#CSS

| product | reaction energy (kcal/mol) | barrier (kcal/mol) | kind |
|---|---|---|---|
| CCC(Cl)CC=C=S=S | 6.6 ± 0.6 | 49.2 ± 0.6 | [1,4] hydrogen shift |
| CCC(Cl)CC(S)=C=S | -10.0 ± 0.6 | 55.4 ± 2.4 | [1,3] shift of a group |
| CC/C=C/C#CSS.Cl | 17.4 ± 0.6 | 57.4 ± 0.6 | loss of hydrogen chloride |
| SS[C][C@@H]1CC[C@@H](Cl)C1 | 7.4 ± 0.6 | 57.7 ± 0.6 |  |
| CCC(Cl)C=C=C=S.S | 21.5 ± 0.6 | 58.3 ± 0.6 | loss of hydrogen sulfide |
| C/C=C/CC#CSS.Cl | 20.3 ± 0.6 | 58.6 ± 0.6 | loss of hydrogen chloride |
| CCC(Cl)CC1=CS1=S | 16.3 ± 0.6 | 60.8 ± 2.1 |  |
| C/C=C\Cl.C=C=CSS | 25.8 ± 0.6 | 62.9 ± 0.7 |  |

# CC(=O)C1(S)C=CC=[NH+]1

| product | reaction energy (kcal/mol) | barrier (kcal/mol) | kind |
|---|---|---|---|
| CC(=[OH+])C1(S)C=CC=N1 | 16.5 ± 0.6 | 21.7 ± 0.6 | [1,4] hydrogen shift |
| C[C@@]1(O)S[C@@]12C=CC=[NH+]2 | 0.5 ± 0.6 | 30.8 ± 0.7 |  |

# C=C(N)CN(N)CC

| product | reaction energy (kcal/mol) | barrier (kcal/mol) | kind |
|---|---|---|---|
| C=C(C)N.CCN=N | 13.5 ± 0.6 | 48.9 ± 0.6 |  |
| CCN(N)CC(C)=N | -0.9 ± 0.6 | 66.8 ± 0.6 | [1,3] hydrogen shift |
| CCN1CC(C)(N)N1 | 8.3 ± 0.6 | 67.7 ± 0.6 |  |
| C=C(N)/C=N/CC.N | -13.4 ± 0.6 | 69.8 ± 0.6 | loss of ammonia |
| [CH-]=C([NH3+])CN(N)CC | 77.6 ± 0.6 | 81.7 ± 0.6 | [1,3] hydrogen shift |
| CC1(N)CCN(N)C1 | -10.0 ± 0.6 | 89.3 ± 0.6 |  |

# COC1=NC=NSN1

| product | reaction energy (kcal/mol) | barrier (kcal/mol) | kind |
|---|---|---|---|
| COS/N=C\N=C=N | 21.7 ± 0.6 | 49.2 ± 0.6 |  |
| CN1C=NSNC1=O | -20.4 ± 0.6 | 53.0 ± 0.6 | [1,3] shift of a group |
| COC1=NCN=S=N1 | 15.5 ± 0.6 | 53.3 ± 0.6 | [1,4] hydrogen shift |
| COC1=NSNC=N1 | 5.1 ± 0.6 | 60.4 ± 0.6 | [1,5] hydrogen shift |
| C[S+]1N=CN=C([O-])N1 | 1.8 ± 0.6 | 65.0 ± 2.1 | [1,4] shift of a group |
| COC1=NSN=CN1 | -4.1 ± 0.6 | 77.8 ± 0.6 | [1,3] hydrogen shift |
| C1=NC2(CO2)NSN1 | 20.1 ± 0.6 | 79.3 ± 0.6 |  |

# N=C1OC(N)CC1=O

| product | reaction energy (kcal/mol) | barrier (kcal/mol) | kind |
|---|---|---|---|
| N=CCC(=O)C(N)=O | -5.5 ± 0.6 | 37.3 ± 0.6 |  |
| N=CCC(=O)C(=N)O | 9.5 ± 0.6 | 40.3 ± 0.6 |  |
| N=C(O)C(=O)/C=C/N | 0.2 ± 0.6 | 49.7 ± 0.6 |  |
| N.N=C1OC=CC1=O | 17.4 ± 0.6 | 54.1 ± 0.6 | loss of ammonia |
| N/C=C/C(=O)C(N)=O | -13.6 ± 0.6 | 68.2 ± 0.6 |  |
| N#CC(=O)CC(N)O | 8.2 ± 0.6 | 70.5 ± 0.6 |  |
| N=C1OC(N)C=C1O | -0.9 ± 0.6 | 76.8 ± 0.6 | [1,3] hydrogen shift |
| N=COC(N)C=C=O | 23.1 ± 0.6 | 82.5 ± 0.6 |  |
| N=C1O[C@@H]2C[C@@]1(O)N2 | 28.5 ± 0.6 | 82.8 ± 0.6 |  |